Lowest calculated barriers found (electronic energies, gas phase; products apart; closed-shell steps only)

Start: C1=CCN=C(C2=CCO2)N=1
  C=CC#N.N#CC1=CCO1   activation energy 0.63 ± 0.03 eV   ΔE -1.31 ± 0.03 eV
  C#C/N=C(\N=C)C1=CCO1   activation energy 0.89 ± 0.03 eV   ΔE 0.04 ± 0.03 eV
  C=CC(=O)C1=NCC=C=N1   activation energy 1.18 ± 0.03 eV   ΔE -1.15 ± 0.03 eV
  C1=C(c2ncccn2)OC1   activation energy 2.52 ± 0.03 eV   ΔE -2.93 ± 0.03 eV
  N=C1C=CN=C1C1=CCO1   activation energy 2.91 ± 0.03 eV   ΔE -1.81 ± 0.03 eV
  C1=CC=N/C(=C2\CCO2)N=1   activation energy 3.05 ± 0.03 eV   ΔE -0.56 ± 0.09 eV
  C1=CCN/C(=C2\C=CO2)N=1   activation energy 3.51 ± 0.03 eV   ΔE 0.59 ± 0.03 eV
Start: CN(O)[C@@H]1CC[C@@H]1O
  C/N=C/CCC=O.O   activation energy 2.53 ± 0.09 eV   ΔE -1.53 ± 0.02 eV
  C=N[C@@H]1CC[C@@H]1O.O   activation energy 2.58 ± 0.03 eV   ΔE -0.96 ± 0.02 eV
  CCC(C=O)N(C)O   activation energy 3.34 ± 0.02 eV   ΔE -0.43 ± 0.02 eV